Computed reactions and barriers (gas phase, no zero-point energy; reactants and products apart; closed-shell steps only; machine-learned potential)

reactant: C/N=C(\F)C1=N[CH2:1][N:2]=C=N1
product: C/N=C(F)/C(N=[CH2:1])=N/C#[N:2]
bonds: broken C1–N2
barrier: 0.04 ± 0.03 eV
reaction energy: -1.00 ± 0.03 eV

reactant: C/N=C(\F)[C:1]1=[N:2][CH2:3]N=C=[N:4]1
product: C(N=[CH2:3])#[N:4].C/N=C(\F)[C:1]#[N:2]
bonds: broken C1–N4, N2–C3
barrier: 0.82 ± 0.03 eV
reaction energy: -0.39 ± 0.03 eV

reactant: C/N=C(\F)C1=N[CH2:1]N=[C:2]=N1
product: C/N=C(\F)c1n[cH:1]n[cH:2]n1
bonds: broken C1–H3; formed C2–H3
barrier: 2.85 ± 0.03 eV
reaction energy: -2.39 ± 0.03 eV

reactant: CC[n:1]1n[cH:2]o[pH:3][o:4]1
product: CC/[N:1]=N/[CH2:2]O[P:3]=[O:4]
bonds: broken N1–O4, P3–H5; formed C2–H5
barrier: 0.66 ± 0.03 eV
reaction energy: -1.90 ± 0.02 eV

reactant: CC[n:1]1n[cH:2]o[pH:3][o:4]1
product: CC[N+:1]1=N[CH2:2]O[P:3]1[O-:4]
bonds: broken N1–O4, P3–H5; formed N1–P3, C2–H5
barrier: 0.66 ± 0.02 eV
reaction energy: -1.90 ± 0.02 eV

reactant: CC[n:1]1nc[o:2][pH:3][o:4]1
product: CC/[N:1]=N/C=[O:2].[PH:3]=[O:4]
bonds: broken N1–O4, O2–P3
barrier: 0.75 ± 0.02 eV
reaction energy: 0.66 ± 0.03 eV

reactant: O=C1SC(Cl)=C1[C:1]1([Cl:2])C[NH:3]1
product: O=C1SC(Cl)=C1[C:1]1=[N:3]C1.[ClH:2]
bonds: broken C1–Cl2, N3–H4; formed Cl2–H4
barrier: 1.59 ± 0.03 eV
reaction energy: 0.85 ± 0.03 eV

reactant: O=C1SC(Cl)=C1[C:1]1(Cl)[CH2:2][NH:3]1
product: O=C1SC(Cl)=C1/[C:1](Cl)=[N:3]/[CH3:2]
bonds: broken C1–C2, N3–H4; formed C2–H4
barrier: 2.74 ± 0.03 eV
reaction energy: -0.76 ± 0.03 eV

reactant: O=[C:1]1[S:2][C:3](Cl)=[C:4]1C1(Cl)CN1
product: ClC1([C:4]#[C:3]Cl)CN1.O=[C:1]=[S:2]
bonds: broken C1–C4, S2–C3
barrier: 2.75 ± 0.03 eV
reaction energy: 0.63 ± 0.03 eV

reactant: F[C@@:1]12[C@@H](Cl)[C@@H:3]([S:2]1)[S:4]2
product: F[C:1](C(Cl)[CH:3]=[S:4])=[S:2]
bonds: broken C1–S4, S2–C3
barrier: 0.72 ± 0.03 eV
reaction energy: -1.02 ± 0.02 eV

reactant: CC[C@:2]1([BH2:1])[C@@H](P)CO[C@H:4](Cl)[CH2:3]1
product: CC[C@@H:2]([C@@H](P)CO[C:4](Cl)=[CH2:3])[BH2:1]
bonds: broken B1–H5, C2–C3, C4–H6; formed B1–H6, C2–H5
barrier: 2.67 ± 0.03 eV
reaction energy: 0.95 ± 0.03 eV

reactant: NC(C=[C:2]=O)=[NH:1]
product: NC1=C[C:2](=O)[NH:1]1
bonds: formed N1–C2
barrier: 0.69 ± 0.02 eV
reaction energy: 0.32 ± 0.02 eV

reactant: NC(=[NH:1])[CH:2]=C=O
product: NC([NH2:1])=[C:2]=C=O
bonds: broken C2–H3; formed N1–H3
barrier: 2.10 ± 0.02 eV
reaction energy: 0.30 ± 0.02 eV

reactant: N[C:2](=[NH:1])[CH:3]=C=[O:4]
product: C(#[CH:3])[OH:4].N[C:2]#[N:1]
bonds: broken N1–H5, C2–C3; formed O4–H5
barrier: 2.69 ± 0.02 eV
reaction energy: 2.32 ± 0.02 eV

reactant: O=[C:4]=[CH:3]C(=[NH:1])[NH2:2]
product: O=[C:4]1[NH:1]C(=[NH:2])[CH2:3]1
bonds: broken N2–H5; formed N1–C4, C3–H5
barrier: 2.92 ± 0.02 eV
reaction energy: -0.37 ± 0.02 eV

reactant: N=[C:1]([NH2:2])[CH:3]=C=[O:4]
product: C(#[CH:3])[OH:4].N=[C:1]=[NH:2]
bonds: broken C1–C3, N2–H5; formed O4–H5
barrier: 2.97 ± 0.02 eV
reaction energy: 2.47 ± 0.02 eV

reactant: N=C(C=[C:2]=[O:3])[NH2:1]
product: N=C1C=[C:2]([OH:3])[NH:1]1
bonds: broken N1–H4; formed N1–C2, O3–H4
barrier: 3.23 ± 0.02 eV
reaction energy: 1.08 ± 0.02 eV

reactant: CC1N(C([OH:1])=[S:2])P1C=N
product: CC1N(C(=[O:1])[SH:2])P1C=N
bonds: broken O1–H3; formed S2–H3
barrier: 1.22 ± 0.03 eV
reaction energy: -0.18 ± 0.03 eV

reactant: OC(=S)N1[CH:2]([CH3:1])[P:3]1C=[NH:4]
product: OC(=S)N([CH:2]=[CH2:1])/[P:3]=C\[NH2:4]
bonds: broken C1–H5, C2–P3; formed N4–H5
barrier: 1.50 ± 0.03 eV
reaction energy: -0.46 ± 0.03 eV

reactant: CC1N(C(=S)[OH:1])P1[CH:2]=[NH:3]
product: C[C@@H]1N2C(=S)[O:1][C@H:2]([NH2:3])P12
bonds: broken O1–H4; formed O1–C2, N3–H4
barrier: 1.65 ± 0.03 eV
reaction energy: -0.06 ± 0.03 eV

reactant: N=CP1[CH:2]([CH3:1])[N:3]1C(O)=[S:4]
product: N=CP([CH:2]=[CH2:1])/[N:3]=C(/O)[SH:4]
bonds: broken C1–H5, C2–N3; formed S4–H5
barrier: 1.81 ± 0.03 eV
reaction energy: -0.08 ± 0.03 eV

reactant: N=CP1[CH:2]([CH3:1])[N:3]1C(O)=[S:4]
product: N=CP([CH:2]=[CH2:1])/[N:3]=C(\O)[SH:4]
bonds: broken C1–H5, C2–N3; formed S4–H5
barrier: 1.99 ± 0.03 eV
reaction energy: -0.22 ± 0.03 eV

reactant: ClC(Cl)(Cl)[NH2:3].NS[C:1]1=[C:2](Br)C1
product: NS[C@@:1]1([NH:3]C(Cl)(Cl)Cl)C[C@H:2]1Br
bonds: broken N3–H4; formed C1–N3, C2–H4
barrier: 1.86 ± 0.03 eV
reaction energy: -1.76 ± 0.03 eV

reactant: Cl[C:4](Cl)([NH2:3])[Cl:5].NS[C:1]1=[C:2](Br)C1
product: NS[C@:1]12C[C@@:2]1(Br)[C:4](Cl)(Cl)[NH:3]2.[ClH:5]
bonds: broken N3–H6, C4–Cl5; formed C1–N3, C2–C4, Cl5–H6
barrier: 2.23 ± 0.03 eV
reaction energy: -1.10 ± 0.03 eV

reactant: CC/[CH:2]=C(/OBN)C(C)=[CH2:1]
product: CC[CH:2]1C(OBN)=C(C)[CH2:1]1
bonds: formed C1–C2
barrier: 1.96 ± 0.03 eV
reaction energy: 0.10 ± 0.03 eV

reactant: C[C:2](=[CH2:1])/[C:3](=C\[CH2:4]C)OBN
product: C[C@H:2]1[CH2:1][C@@:3]1(/C=[CH:4]/C)OBN
bonds: broken C4–H5; formed C1–C3, C2–H5
barrier: 2.96 ± 0.09 eV
reaction energy: 0.38 ± 0.03 eV

reactant: CC(/C(=C\[CH2:2][CH3:3])OBN)=[CH2:1]
product: C/C(=C(/C=[CH2:2])OBN)[CH2:1][CH3:3]
bonds: broken C2–C3; formed C1–C3
barrier: 3.05 ± 0.03 eV
reaction energy: -0.13 ± 0.03 eV

reactant: C=[C:1](/C(=C\[CH2:3]C)OBN)[CH3:2]
product: C=[C:1]=C(/C=[CH:3]/C)OBN.[CH4:2]
bonds: broken C1–C2, C3–H4; formed C2–H4
barrier: 4.08 ± 0.03 eV
reaction energy: 1.39 ± 0.03 eV

reactant: CC[SiH:1](C)C(C(C)=[S:3])=[S:2]
product: CC[Si:1]1(C)/C(=C(/C)[SH:3])[S:2]1
bonds: broken Si1–H4; formed Si1–S2, S3–H4
barrier: 1.51 ± 0.09 eV
reaction energy: -0.68 ± 0.03 eV

reactant: CC[SiH](C)[C:1](C([CH3:3])=[S:4])=[S:2]
product: CC[Si@H](C)[C@:1]1([SH:2])C(=[CH2:3])[S:4]1
bonds: broken C3–H5; formed C1–S4, S2–H5
barrier: 1.79 ± 0.03 eV
reaction energy: 0.43 ± 0.03 eV

reactant: CC[SiH:1](C)[C:2](C(C)=S)=[S:3]
product: CC[Si@:1]1(C)[C@H:2](C(C)=S)[S:3]1
bonds: broken Si1–H4; formed Si1–S3, C2–H4
barrier: 1.87 ± 0.03 eV
reaction energy: -0.93 ± 0.03 eV

reactant: CC[SiH](C)C(=S)C([CH3:1])=[S:2]
product: CC[SiH](C)C(=S)C(=[CH2:1])[SH:2]
bonds: broken C1–H3; formed S2–H3
barrier: 2.59 ± 0.03 eV
reaction energy: 0.10 ± 0.03 eV

reactant: CCP(C)C[CH:1]([CH3:2])[SH:3]
product: CCP(C)C[CH:1]=[CH2:2].[SH2:3]
bonds: broken C1–S3, C2–H4; formed S3–H4
barrier: 2.87 ± 0.03 eV
reaction energy: 0.94 ± 0.02 eV

reactant: CCP(C)[CH2:1][CH:2](C)[SH:3]
product: CCP(C)/[CH:1]=[CH:2]/C.[SH2:3]
bonds: broken C1–H4, C2–S3; formed S3–H4
barrier: 2.94 ± 0.03 eV
reaction energy: 0.84 ± 0.02 eV

reactant: CC[P:1](C)[CH2:2]C(C)[SH:3]
product: CC[P:1](C)[S:3]C(C)[CH3:2]
bonds: broken P1–C2, S3–H4; formed P1–S3, C2–H4
barrier: 3.55 ± 0.03 eV
reaction energy: -0.56 ± 0.02 eV

reactant: CCP(C)C[CH:1]([CH3:2])[SH:3]
product: CCP(C)C[CH:1]=[S:3].[CH4:2]
bonds: broken C1–C2, S3–H4; formed C2–H4
barrier: 3.83 ± 0.09 eV
reaction energy: 0.80 ± 0.02 eV

reactant: CC1O[CH:1]=[CH:2]C[N:3]1[OH:4]
product: CC1O[CH2:1][CH:2]2C[N+:3]12[O-:4]
bonds: broken O4–H5; formed C1–H5, C2–N3
barrier: 2.42 ± 0.03 eV
reaction energy: 1.31 ± 0.02 eV

reactant: CC1OC=C[CH2:1][N:2]1[OH:3]
product: CC1OC=C[CH:1]=[N:2]1.[OH2:3]
bonds: broken C1–H4, N2–O3; formed O3–H4
barrier: 2.58 ± 0.03 eV
reaction energy: -1.21 ± 0.03 eV

reactant: C[CH:1]1[O:2]C=[CH:3]C[N:4]1[OH:5]
product: C/[CH:1]=[N:4]/C[CH:3](C=[O:2])[OH:5]
bonds: broken C1–O2, N4–O5; formed C3–O5
barrier: 2.63 ± 0.09 eV
reaction energy: -1.36 ± 0.03 eV

reactant: C[CH:1]1OC=CC[N:2]1[OH:3]
product: C[C:1]1=[N:2]CC=CO1.[OH2:3]
bonds: broken C1–H4, N2–O3; formed O3–H4
barrier: 2.81 ± 0.03 eV
reaction energy: -1.39 ± 0.03 eV

reactant: CC1OC=C[CH2:1][N:2]1[OH:3]
product: CC(O/C=C\[CH3:1])[N:2]=[O:3]
bonds: broken C1–N2, O3–H4; formed C1–H4
barrier: 4.64 ± 0.02 eV
reaction energy: 0.93 ± 0.02 eV